Computed reactant, transition state and product (electronic energies, gas phase; ±3 kJ/mol)

CC/C(F)=C(/P)CC → CC[C@@H]1P[C@@]1(F)CC

Reactant (Å):
C -0.84 -2.48 -0.24
C 0.15 -1.64 0.57
C 0.86 -0.63 -0.27
F 1.60 -1.25 -1.23
C 0.83 0.70 -0.22
P 1.67 1.74 -1.47
C -0.03 1.44 0.77
C -1.45 1.67 0.25
H -0.32 -3.01 -1.04
H -1.61 -1.85 -0.68
H -1.32 -3.21 0.40
H 0.90 -2.29 1.03
H -0.37 -1.13 1.38
H 2.46 2.47 -0.55
H 2.70 0.86 -1.83
H -0.06 0.91 1.72
H 0.44 2.41 0.99
H -1.43 2.19 -0.70
H -1.95 0.72 0.10
H -2.03 2.26 0.96

Transition state (Å), 214 kJ/mol above it:
C -0.63 -2.54 -0.07
C 0.27 -1.49 0.58
C 0.76 -0.49 -0.40
F 1.51 -1.04 -1.38
C 0.95 0.93 -0.21
P 1.61 2.10 -1.49
C -0.07 1.60 0.70
C -1.47 1.57 0.11
H -0.11 -3.05 -0.88
H -1.53 -2.08 -0.48
H -0.94 -3.29 0.66
H 1.13 -1.99 1.04
H -0.26 -0.98 1.38
H 1.98 1.04 0.24
H 2.33 1.12 -2.21
H -0.07 1.14 1.69
H 0.24 2.64 0.85
H -1.47 2.00 -0.90
H -1.85 0.55 0.03
H -2.17 2.14 0.72

Product (Å), at +8 kJ/mol:
C 0.25 -2.44 0.92
C 1.28 -1.58 0.19
C 0.64 -0.38 -0.45
F -0.30 -0.77 -1.39
C 0.23 0.79 0.37
P 1.57 1.16 -0.91
C -1.14 1.43 0.25
C -1.50 2.01 -1.11
H -0.53 -2.78 0.25
H -0.22 -1.87 1.73
H 0.73 -3.32 1.36
H 1.77 -2.16 -0.59
H 2.05 -1.23 0.87
H 0.60 0.74 1.39
H 2.66 0.89 -0.06
H -1.88 0.67 0.52
H -1.20 2.21 1.00
H -0.82 2.83 -1.38
H -1.45 1.27 -1.90
H -2.51 2.42 -1.09

Changing bonds at start, saddle and product (Å; atoms numbered as listed): P6–H14 1.41, 2.06, 2.53; C3–P6 2.78, 2.93, 1.86; C5–H14 2.43, 1.13, 1.08


C=C[C@]1(C)P[C@H](CO)[C@@H]1N → C/C=C(\C)PC(C=N)CO

Reactant (Å):
C -2.22 0.69 1.72
C -1.38 0.19 0.81
C -0.24 0.91 0.18
C -0.03 2.31 0.74
P -0.30 0.85 -1.72
C 1.07 -0.38 -1.33
C 0.83 -1.85 -1.60
O -0.37 -2.28 -0.97
C 1.10 0.07 0.15
N 1.32 -1.00 1.10
H -3.03 0.09 2.10
H -2.13 1.70 2.10
H -1.53 -0.83 0.46
H 0.81 2.80 0.23
H 0.19 2.28 1.81
H -0.91 2.94 0.59
H -1.36 -0.08 -1.85
H 2.00 -0.13 -1.85
H 1.68 -2.42 -1.22
H 0.76 -2.00 -2.68
H -0.49 -3.21 -1.16
H 1.91 0.78 0.28
H 0.54 -1.65 1.08
H 1.39 -0.64 2.04

Transition state (Å), 193 kJ/mol above it:
C -1.32 0.28 2.17
C -1.50 0.42 0.78
C -0.69 1.19 -0.04
C -0.16 2.54 0.36
P -0.43 0.70 -1.80
C 1.00 -0.38 -1.22
C 0.95 -1.85 -1.59
O -0.23 -2.45 -1.06
C 1.07 -0.07 0.28
N 0.87 -0.92 1.28
H -2.02 -0.34 2.71
H -0.91 1.10 2.75
H -2.03 -0.40 0.31
H 0.82 2.74 -0.07
H -0.07 2.64 1.44
H -0.82 3.33 0.01
H -1.40 -0.33 -1.82
H 1.92 0.01 -1.67
H 1.84 -2.35 -1.19
H 0.97 -1.94 -2.68
H -0.26 -3.36 -1.35
H 1.64 0.81 0.53
H 0.44 -1.78 0.93
H -0.08 -0.46 1.97

Product (Å), at -8 kJ/mol:
C -1.94 1.47 2.59
C -1.60 0.65 1.38
C -0.88 1.02 0.31
C -0.24 2.37 0.14
P -0.73 -0.09 -1.13
C 1.06 -0.65 -0.97
C 1.39 -1.58 -2.12
O 0.47 -2.67 -2.10
C 1.36 -1.20 0.39
N 1.55 -2.42 0.72
H -3.02 1.56 2.70
H -1.52 2.48 2.55
H -2.00 -0.36 1.39
H 0.83 2.28 -0.05
H -0.37 3.01 1.01
H -0.67 2.88 -0.73
H -1.32 -1.22 -0.54
H 1.65 0.26 -1.11
H 2.42 -1.94 -2.03
H 1.30 -1.03 -3.06
H 0.58 -3.18 -2.91
H 1.41 -0.46 1.19
H 1.45 -3.03 -0.09
H -1.57 0.99 3.49

Changing bonds at start, saddle and product (Å; atoms numbered as listed): C3–C9 1.58, 2.19, 3.16; N10–H24 1.01, 1.27, 5.38; C1–H24 3.86, 1.46, 1.09


C[C@]12C[C@H](O)[C@](F)(Cl)C1=CS2 → CC1=C(C=S)[C@@](F)(Cl)[C@@H](O)C1 (ring opening)

Reactant (Å):
C -0.38 -1.99 -0.29
C -0.27 -0.77 0.60
C -1.25 0.37 0.30
C -0.51 1.23 -0.74
O -0.75 0.66 -2.00
C 0.99 1.17 -0.29
F 1.31 2.34 0.35
Cl 2.11 1.03 -1.67
C 1.01 0.02 0.64
C 1.37 -0.15 1.93
S 0.04 -1.22 2.39
H 0.47 -2.65 -0.14
H -1.30 -2.53 -0.06
H -0.42 -1.67 -1.33
H -1.42 0.96 1.21
H -2.21 0.04 -0.09
H -0.82 2.27 -0.71
H -0.14 1.05 -2.63
H 2.11 0.31 2.56

Transition state (Å), 82 kJ/mol above it:
C -0.64 -2.02 -0.01
C -0.38 -0.62 0.45
C -1.35 0.46 0.05
C -0.46 1.32 -0.87
O -0.46 0.67 -2.11
C 0.92 1.29 -0.17
F 1.01 2.37 0.68
Cl 2.27 1.47 -1.33
C 0.91 0.00 0.57
C 1.57 -0.43 1.69
S 0.49 -1.29 2.67
H 0.20 -2.68 0.21
H -1.54 -2.42 0.44
H -0.79 -1.97 -1.09
H -1.64 1.04 0.94
H -2.23 0.12 -0.47
H -0.80 2.36 -0.94
H 0.26 1.03 -2.64
H 2.60 -0.24 1.96

Product (Å), at -66 kJ/mol:
C -1.18 -1.81 0.80
C -0.55 -0.56 0.29
C -1.31 0.36 -0.63
C -0.25 1.30 -1.20
O 0.18 0.73 -2.41
C 0.83 1.27 -0.10
F 0.57 2.28 0.79
Cl 2.46 1.57 -0.74
C 0.67 -0.06 0.58
C 1.70 -0.57 1.47
S 1.64 -1.91 2.38
H -0.53 -2.67 0.61
H -1.30 -1.76 1.88
H -2.15 -1.97 0.33
H -2.08 0.90 -0.08
H -1.80 -0.18 -1.44
H -0.59 2.33 -1.33
H 1.01 1.16 -2.67
H 2.59 0.05 1.51

Changing bonds at start, saddle and product (Å; atoms numbered as listed): C2–S11 1.87, 2.47, 3.32